Loss of propene, calculated barrier and reaction energy (gas phase, electronic energies; products apart; closed-shell steps only; machine-learned potential)

barrier, reaction energy in kcal/mol
CCC[SiH2]COC>>C=CC.COC[SiH3]  77.4 ± 0.5  30.4 ± 0.5
CCCOC(C)(C)CCC>>C=CC.CCCC(C)(C)O  73.2 ± 0.5  14.0 ± 0.4
C=CCC(=C)CCC>>C#CCCC.C=CC  70.1 ± 0.3  35.1 ± 0.3
CCCN(C#N)CCCOC>>C=CC.COCCCN=C=N  57.0 ± 0.8  23.1 ± 0.8
CCCN(C#N)CCCOC>>C=CC.COCCCNC#N  78.1 ± 0.8  19.2 ± 0.8
C=CN(C)C(C)C>>C=CC.C=CNC  75.5 ± 0.5  20.1 ± 0.5
CC(C)/N=C(\F)CO>>C=CC.N=C(F)CO  79.3 ± 0.6  21.7 ± 0.6
CC(C)N1CC(SS)=C1CCl>>C=CC.SSC1=C(CCl)NC1  78.1 ± 0.8  22.8 ± 0.8
C=NC(C)(C[SiH3])CCC>>C/N=C(\C)C[SiH3].C=CC  52.8 ± 0.6  18.9 ± 0.6
C=CN(C)C(C)C>>C/C=N/C.C=CC  55.3 ± 0.5  15.7 ± 0.5
CC(C)N1CC(SS)=C1CCl>>C=CC.SSC1CN=C1CCl  54.1 ± 0.8  17.2 ± 0.8